Computed reactions, easiest found (gas phase, electronic energies; products apart)

product, barrier, reaction energy (kcal/mol)

Reactions of C[C@@H]1C(=C=O)[C@]12C[C@H]2N
C=C1[C@H](C)C(=C=O)[C@@H]1N	33 ± 1	-23 ± 1
CC1C(C=O)=C1CC=N	42 ± 1	-4 ± 1
C[C@@H]1C2=C([O-])C[C@@]21C=[NH2+]	46 ± 1	16 ± 1
C=C[C@]1(C#CO)C[C@H]1N	54 ± 1	9 ± 1
C=C[C@]1(C=C=O)C[C@H]1N	60 ± 1	-21 ± 1
C[C@@H]1[C@H]2C(=O)N[C@@H]3C[C@]123	66 ± 1	-30 ± 1


Reactions of C/C=C(/SN)C(C)=O
C=C/C(SN)=C(/C)O	35 ± 1	8 ± 1
CC1=C(SN)C(C)O1	48 ± 1	19 ± 1
C=C([O-])/C(CC)=[S+]/N	67 ± 1	38 ± 1
C.C=CC(=C=O)SN	83 ± 1	23 ± 1


Reactions of C=C(C)N[SiH](C)COC(=N)O
C=C(C)N[SiH](C)COC(N)=O	36 ± 1	-18 ± 1
C=C(C)N[SiH](C)CO.N=C=O	47 ± 1	6 ± 1
CC(C)=N[SiH](C)COC(=N)O	66 ± 1	0 ± 1
C=C(C)N[SiH](C)COC#N.O	74 ± 1	26 ± 1
C.C=C(C)/N=[SiH]\COC(=N)O	82 ± 1	53 ± 1


Reactions of C1=CC2OCCN2O1
O=C[C@@H]1[C@@H]2OCCN12	35 ± 2	-12 ± 1
O=C[C@@H]1[C@H]2OCCN12	51 ± 2	-13 ± 1
C1=CN2CCOC1O2	53 ± 1	13 ± 1
O=CCN1C=CCO1	57 ± 1	9 ± 1